Partners for CC(=O)OCCBr: lowest computed barriers found (electronic energies, gas phase; reactants and products apart; from a machine-learned potential, ±3 kJ/mol)

barrier and reaction energy in kJ/mol
boron trifluoride → CC(=O)F.FB(F)OCCBr   105   43
hydroxyborane → CC(OBO)OCCBr   72   -149
hydrogen bromide → CC(O)(Br)OCCBr   71   18
hydrogen cyanide → C=C(OC=N)OCCBr   203   97
hydrazine → CC(=O)NN.OCCBr   148   -19